Computed reactant, transition state and product (gas phase, electronic energies; ±0.5 kcal/mol)

N=NCC(CN)N=N → C=N.N=NC/C=N/N

Start (Å)
N 2.651 1.428 -0.875
N 1.416 1.572 -0.858
C 0.827 1.169 0.419
C -0.337 0.220 0.160
C 0.154 -1.138 -0.352
N -0.883 -2.095 -0.697
N -1.013 0.004 1.438
N -2.240 0.199 1.369
H 2.965 1.747 -1.799
H 1.577 0.718 1.071
H 0.445 2.082 0.882
H -1.034 0.663 -0.556
H 0.801 -1.581 0.406
H 0.768 -0.962 -1.234
H -1.494 -1.714 -1.408
H -1.465 -2.296 0.105
H -2.618 0.005 2.305

Saddle point (Å), 40.2 kcal/mol above the start
N 2.847 1.110 -0.607
N 1.659 1.426 -0.786
C 0.865 1.335 0.441
C -0.403 0.571 0.165
C 0.052 -1.140 -0.547
N -1.060 -1.909 -0.579
N -1.120 0.214 1.245
N -2.248 -0.347 0.881
H 3.316 1.222 -1.514
H 1.442 0.878 1.247
H 0.614 2.362 0.710
H -0.958 0.892 -0.714
H 0.891 -1.428 0.082
H 0.348 -0.704 -1.497
H -2.041 -1.064 -0.008
H -1.017 -2.595 0.171
H -2.667 -0.805 1.685

Product (Å), 13.1 kcal/mol from the start
N 2.765 1.563 0.450
N 1.719 1.415 -0.202
C 0.541 1.939 0.511
C -0.564 0.940 0.434
C 0.274 -1.926 -1.444
N -0.953 -2.081 -1.145
N -1.026 0.435 1.510
N -2.075 -0.450 1.366
H 3.524 1.178 -0.127
H 0.787 2.170 1.546
H 0.260 2.851 -0.020
H -0.950 0.656 -0.546
H 0.844 -2.645 -2.031
H 0.792 -1.034 -1.104
H -1.991 -1.012 0.522
H -1.308 -2.954 -1.532
H -2.121 -1.027 2.188

Bond lengths, start to saddle to product (Å; atoms in order): C4-C5 1.53, 1.91, 3.53; N6-H15 1.01, 1.41, 2.24; N8-H15 3.45, 1.16, 1.02


NCCO.[Cl-] → NCCCl.[OH-] (substitution at carbon)

Start (Å)
C 0.420 0.680 -0.276
O -0.067 1.804 0.484
C -0.491 -0.519 -0.139
N -0.637 -1.010 1.235
H 0.545 0.936 -1.328
H 1.406 0.452 0.119
H -0.906 2.054 0.092
H -1.485 -0.256 -0.517
H -0.087 -1.306 -0.775
H 0.216 -1.492 1.489
H -0.702 -0.210 1.855
Cl 1.945 -1.589 -2.357

Saddle point (Å), 45.1 kcal/mol above the start
C 0.623 0.226 -0.639
O -0.177 1.699 0.802
C -0.472 -0.748 -0.239
N -0.589 -0.954 1.200
H 0.421 1.023 -1.326
H 1.443 0.381 0.035
H -0.820 2.249 0.344
H -1.420 -0.349 -0.602
H -0.303 -1.704 -0.730
H 0.264 -1.395 1.525
H -0.584 0.004 1.566
Cl 1.768 -0.889 -2.052

Product (Å), 34.6 kcal/mol from the start
C 0.921 -0.152 -0.674
O -0.556 2.009 0.585
C -0.270 -1.008 -0.284
N -0.763 -0.664 1.041
H 0.645 0.903 -0.644
H 1.775 -0.344 -0.027
H -1.113 2.754 0.825
H -1.069 -0.833 -1.008
H -0.004 -2.068 -0.340
H -0.035 -0.870 1.717
H -0.862 0.383 1.043
Cl 1.486 -0.566 -2.352

Changing bonds at start, saddle and product (Å; atoms numbered as listed): C1-O2 1.44, 2.21, 2.91; C1-Cl12 3.44, 2.13, 1.82


CC(=S)OCCCl → C=CCl.CC(=O)S

Start (Å)
C 0.275 -1.165 2.113
C -0.280 -0.198 1.116
S -0.962 1.235 1.494
O -0.142 -0.699 -0.112
C -0.614 0.055 -1.233
C 0.378 1.107 -1.659
Cl 1.897 0.372 -2.235
H -0.323 -2.075 2.094
H 1.292 -1.433 1.832
H 0.256 -0.733 3.107
H -1.558 0.532 -0.972
H -0.759 -0.681 -2.018
H -0.034 1.685 -2.480
H 0.625 1.768 -0.837

Saddle point (Å), 48.8 kcal/mol above the start
C 0.284 -1.166 2.123
C -0.292 -0.244 1.088
S -0.123 1.449 1.290
O -0.855 -0.762 0.097
C -0.564 -0.012 -1.725
C 0.220 1.136 -1.634
Cl 1.953 0.946 -1.823
H -0.408 -1.985 2.309
H 1.212 -1.585 1.731
H 0.498 -0.628 3.043
H -1.626 0.099 -1.879
H -0.128 -0.973 -1.947
H -0.154 2.050 -2.078
H 0.031 1.445 -0.385

Product (Å), 10.0 kcal/mol from the start
C 0.372 -1.639 2.646
C 0.378 -0.819 1.385
S 1.079 0.806 1.606
O -0.031 -1.218 0.325
C -1.169 0.696 -2.250
C -0.357 1.610 -2.762
Cl 1.304 1.749 -2.289
H -0.337 -2.453 2.534
H 1.370 -2.049 2.799
H 0.122 -1.029 3.512
H -2.192 0.666 -2.594
H -0.841 -0.017 -1.507
H -0.642 2.335 -3.507
H 0.992 1.132 0.309

Changing bonds at start, saddle and product (Å; atoms numbered as listed): O4-C5 1.43, 1.99, 3.40; C6-H14 1.08, 1.30, 3.39; S3-H14 2.87, 1.68, 1.34